[R]NC(N)=O ([1,3] hydrogen shift): calculated barriers against R (gas phase, electronic energies; closed-shell steps only; lowest routes found)

R = 2-oxopropyl: CC(=O)CNC(N)=O → CC(=O)C[NH2+]C(=N)[O-]

R,barrier / eV,reaction energy / eV
tert-butyl,2.07 ± 0.02,+1.26 ± 0.02
isopropyl,2.12 ± 0.02,+1.28 ± 0.02
ethyl,2.14 ± 0.02,+1.29 ± 0.02
methyl,2.14 ± 0.02,+1.32 ± 0.02
cyclobutyl,2.15 ± 0.02,+1.31 ± 0.02
propargyl,2.16 ± 0.02,+1.34 ± 0.02
allyl,2.17 ± 0.02,+1.35 ± 0.02
2-hydroxyethyl,2.17 ± 0.02,+1.35 ± 0.02
benzyl,2.18 ± 0.03,+1.32 ± 0.03
aminomethyl,2.18 ± 0.02,+1.37 ± 0.02
amino,2.18 ± 0.02,+1.32 ± 0.02
hydroxy,2.19 ± 0.02,+1.09 ± 0.02
cyclopropyl,2.20 ± 0.02,+1.44 ± 0.02
2-oxopropyl,2.21 ± 0.02,+1.35 ± 0.02
dimethylamino,2.28 ± 0.02,+1.48 ± 0.02
methoxymethyl,2.29 ± 0.02,+1.44 ± 0.02
trimethylsilyl,2.32 ± 0.02,+1.52 ± 0.02
dihydroxyboryl,2.65 ± 0.02,+1.78 ± 0.02